Isomers by computed energy, eV (electronic energies, gas phase; best shapes found; ±0.03 eV)

C=CCSC(=O)CC#N  0.00
C=CCOC(=S)CC#N  0.52
C=CCO/C(S)=C\C#N  1.04
CC1COC(=S)C=C=N1  1.62

NC(=O)CC(=S)OCCl  0.00
N/C(O)=C\C(=S)OCCl  0.28
NC(=O)/C=C(\S)OCCl  0.41
N=C(O)CC(=S)OCCl  0.52